Computed reactions, easiest found (gas phase, no zero-point energy; relative to separate molecules; products apart, ions in contact)

From BO.C=N

| product | barrier (kcal/mol) | reaction energy (kcal/mol) |
|---|---|---|
| BO.[CH]N | 31.6 ± 0.3 | 35.8 ± 0.3 |
| BOCN | 34.3 ± 0.3 | -16.5 ± 0.3 |

---

From BO.N=CCc1ccccc1

| product | barrier (kcal/mol) | reaction energy (kcal/mol) |
|---|---|---|
| O[BH-]1[NH+]=CCC12C=CC=CC2 | 37.7 ± 0.8 | -5.3 ± 0.8 |
| BOC1(CC=N)C=CCC=C1 | 66.8 ± 0.9 | 20.7 ± 0.8 |

---

From BO.N=CC=O

| product | barrier (kcal/mol) | reaction energy (kcal/mol) |
|---|---|---|
| N=CCOBO | 14.8 ± 0.4 | -54.1 ± 0.4 |
| BOC(O)C=N | 18.6 ± 0.4 | -9.2 ± 0.4 |
| N/C=C\OBO | 21.1 ± 0.5 | -56.2 ± 0.4 |

---

From BO.C#CC=N

| product | barrier (kcal/mol) | reaction energy (kcal/mol) |
|---|---|---|
| BOC(N)C#C | 34.2 ± 0.4 | -11.6 ± 0.4 |
| C=C=CNBO | 36.5 ± 0.5 | -59.3 ± 0.4 |
| NC=C=CBO | 51.0 ± 0.4 | -37.4 ± 0.4 |
| BOC(=C)C=N | 55.2 ± 0.4 | -31.6 ± 0.4 |
| BOC=C=CN | 59.9 ± 0.4 | -11.6 ± 0.4 |

---

From BO.CS(=O)C=N

| product | barrier (kcal/mol) | reaction energy (kcal/mol) |
|---|---|---|
| B[O-].C[S+](O)C=N | 25.4 ± 0.5 | 24.9 ± 0.5 |

---

From BO.CN(C)C=N

| product | barrier (kcal/mol) | reaction energy (kcal/mol) |
|---|---|---|
| B=O.CN(C)CN | 17.0 ± 0.5 | -5.2 ± 0.5 |
| BOC(N)N(C)C | 19.8 ± 0.5 | -5.5 ± 0.5 |